Calculated relative energies of isomers, eV (gas phase, no zero-point energy; best shapes found)

C[SiH2]C1CSC=N1 < C[SiH2]C1N=CCS1 < C[SiH2]/C=N/C=C\S < C[SiH2]/C=N/C1CS1 < C[SiH2]C/N=C\C=S < C/[SiH]=C\N=C\CS
0.00, 0.07 ± 0.02, 0.88 ± 0.02, 0.98 ± 0.02, 1.06 ± 0.02, 1.68 ± 0.02

C/C=C(C)/C(Br)=C(\C)P(C)N < C=C(/C(Br)=C(/C)CC)P(C)N < CC1=C(Br)[C@](C)(P(C)N)[C@H]1C < C=C(P(C)N)[C@]1(Br)[C@@H](C)[C@H]1C
0.00, 0.01 ± 0.03, 0.03 ± 0.03, 0.42 ± 0.03

COCN1SC1C < COC(C)N1CS1 < CON1CSC1C < C=[N+](OC)C(C)[S-]
0.00, 0.07 ± 0.02, 0.86 ± 0.02, 1.99 ± 0.02

C=C1N=CC(S)=C1C < C=NC1=C(C)C(=S)C1 < CC(=C=S)C1=NCC1 < C=NC(=C)C(C)=C=S < C=C(C#[S+])C(=C)[N-]C
0.00, 1.07 ± 0.02, 1.26 ± 0.02, 1.29 ± 0.02, 3.23 ± 0.09